Lowest calculated barriers found (electronic energies, gas phase; products apart; closed-shell steps only; machine-learned potential, ±0.5 kcal/mol)

C[C@@H]1CCC[C@H](C)[C@@]1(C)O
* C=C1[C@H](C)CCC[C@@H]1C.O, barrier 67 kcal/mol   ΔE 14 kcal/mol  (loss of water)
* CCCCCC(C)C(C)=O, barrier 91 kcal/mol   ΔE 8 kcal/mol